Calculated relative energies of isomers, kJ/mol (gas phase, electronic energies; best shapes found; machine-learned potential, ±3 kJ/mol)

| isomer | energy |
|---|---|
| C=C(C)C(N)SC | 0 |
| CS[C@]1(N)C[C@H]1C | 20 |
| CS[C@]1([NH3+])[CH-][C@H]1C | 310 |

| isomer | energy |
|---|---|
| CC(C)(N=C=O)N=C=O | 0 |
| C=C(C)NC(=O)OC#N | 107 |
| CC(C)=NC(=O)OC#N | 117 |
| C=C(C)/N=C(\O)OC#N | 186 |